Computed activation energies (gas phase, electronic energies; relative to separate molecules; closed-shell steps only; from a machine-learned potential)

C#C/C(Br)=C\C.CCOC1C=N1
* CCO[C@H]1[C@@H]2[C@@H](C)C(Br)=C=CN21, activation energy 24 ± 1 kcal/mol
* CCO[C@H]1[C@@H]2[C@H](C)C(Br)=C=CN21, activation energy 26 ± 1 kcal/mol
* CCO[C@H]1[C@H]2C=C=C(Br)[C@@H](C)N12, activation energy 28 ± 1 kcal/mol
* CCO[C@H]1[C@H]2[C@H](C)C(Br)=C=CN21, activation energy 29 ± 1 kcal/mol

---

C[C@H]1CCO[C@@H]2CCN12
* C=C.CC1CCOC=N1, activation energy 58 ± 1 kcal/mol
* C=COCCC(C)N=C, activation energy 86 ± 1 kcal/mol

---

C=C(F)N(O)/C=C\F
* C/C(F)=[N+]([O-])/C=C\F, activation energy 32 ± 1 kcal/mol
* C=C(F)N=C=CF.O, activation energy 76 ± 1 kcal/mol

---

C/[O+]=C(/O)CCC(C)=O
* CC1=[O+]C(=O)CC1.CO, activation energy 49 ± 1 kcal/mol

---

CS(=O)COC(=O)OCCF
* C[S+](O)[CH-]OC(=O)OCCF, activation energy 50 ± 1 kcal/mol
* [CH2-][S+](O)COC(=O)OCCF, activation energy 51 ± 1 kcal/mol
* [CH2-][S+]1COC(O)(OCCF)O1, activation energy 53 ± 1 kcal/mol
* CCS(=O)OC(=O)OCCF, activation energy 73 ± 1 kcal/mol
* O=S1COC(O)(OCCF)C1, activation energy 77 ± 1 kcal/mol

---

CC#CC(N)F.FCCNCS
* C/C=C(/SCNCCF)C(N)F, activation energy 55 ± 1 kcal/mol
* C[C@H](SCNCCF)[C-]1[NH2+][C@@H]1F, activation energy 59 ± 2 kcal/mol